Calculated reactions, lowest barriers found (gas phase, no zero-point energy; relative to the pair in contact; products in contact; machine-learned potential, ±3 kJ/mol)

Start: CO/C([O-])=C1/C=CCC1.N
→ CO.N/C([O-])=C1/C=CCC1: energy change 5 kJ/mol, barrier 222 kJ/mol